[1,3] shift of a group, calculated barrier and reaction energy (electronic energies, gas phase; closed-shell steps only)

(barrier, reaction energy; kJ/mol)
CC1=C(N)C(N=O)S1 | CC1(N=O)SC=C1N | 94 ± 3 | 1 ± 2
C=C(OC)C(=N)NC | CCC(=O)C(=N)NC | 321 ± 2 | -93 ± 2
C=C(C)[C@H]1S[C@H]1O | CC1=CC(O)SC1 | 187 ± 9 | -71 ± 2
C=C=C1ON[C@H](S)[C@H]1[SiH3] | C=C1N[C@H](S)[C@@H]([SiH3])C1=O | 132 ± 9 | -293 ± 3
NC(F)=C=NC=O | N#CC(N)(F)C=O | 165 ± 2 | -122 ± 2
CCSC=C=C=C(C)F | CCC(=C=C(C)F)C=S | 301 ± 9 | -46 ± 3
C[BH2-]OC1=[NH+]C(=O)C(Br)=C1 | BOC1(C)C=C(Br)C(=O)N1 | 145 ± 3 | -88 ± 3
C=C=C(Cl)CCN(C)CC | C=C(Cl)C(=C)CN(C)CC | 293 ± 3 | -68 ± 3
CC#CN(Cl)N=C=C=NC | CC#C/N=N/C(Cl)=C=NC | 64 ± 3 | -177 ± 3
C[n+]1[c-]c([O-])[n+]#cc1 | CN1[C]C(N=C=O)=C1 | 265 ± 2 | 29 ± 2